Lowest calculated barriers found (gas phase, no zero-point energy; relative to separate molecules; products apart, ions in contact)

C#CCS.C=COC
  C#CCSC(C)OC   barrier 36.3 ± 0.6 kcal/mol; reaction energy -22.5 ± 0.6 kcal/mol

---

CC(OCON)C(=O)C(=N)S
  CC(OCON)C(=O)C(N)=S   barrier 31.3 ± 0.8 kcal/mol; reaction energy -11.7 ± 0.8 kcal/mol
  C[C@H](OCON)[C@@]1(O)NC1=S   barrier 32.6 ± 0.8 kcal/mol; reaction energy 23.7 ± 0.8 kcal/mol
  C/C=C(/O)C(=N)S.NOC=O   barrier 58.2 ± 0.8 kcal/mol; reaction energy 1.2 ± 0.8 kcal/mol

---

CC(=O)CN=[N+]=[N-]
  CC(=O)C=N.N#N   barrier 42.7 ± 2.1 kcal/mol; reaction energy -52.3 ± 0.5 kcal/mol
  CC([O-])/C=N\[N+]#N   barrier 55.1 ± 0.5 kcal/mol; reaction energy 37.4 ± 0.5 kcal/mol
  CC(=O)/C=N/N=N   barrier 60.6 ± 0.5 kcal/mol; reaction energy 11.8 ± 0.5 kcal/mol
  CC(=O)/C=N\N=N   barrier 63.3 ± 0.5 kcal/mol; reaction energy 16.7 ± 0.5 kcal/mol
  CC12CN=NN1O2   barrier 70.9 ± 0.5 kcal/mol; reaction energy 45.2 ± 0.5 kcal/mol

---

C=C/C(C)=C\Cl.CS/C=C(\C)N
  CSC(CC/C(C)=C\Cl)C(C)=N   barrier 25.2 ± 0.8 kcal/mol; reaction energy -24.9 ± 0.8 kcal/mol
  C=C(N)C(CC/C(C)=C\Cl)SC   barrier 32.3 ± 0.8 kcal/mol; reaction energy -21.6 ± 0.8 kcal/mol
  C=C[C@](C)(CCl)[C@H](SC)C(=C)N   barrier 43.9 ± 0.8 kcal/mol; reaction energy -16.3 ± 0.8 kcal/mol
  C=C[C@](C)(CCl)[C@H](SC)C(C)=N   barrier 44.7 ± 0.8 kcal/mol; reaction energy -19.0 ± 0.8 kcal/mol
  CS/C=C(\C)NC(C)/C(C)=C\Cl   barrier 59.1 ± 0.9 kcal/mol; reaction energy -18.2 ± 0.8 kcal/mol

---

CB[C@H]1C[C@@H](C)C1=C=O
  CB1CC(=C=O)C(C)C1   barrier 22.2 ± 0.6 kcal/mol; reaction energy -32.2 ± 0.6 kcal/mol
  C=CC.CBC=C=C=O   barrier 63.5 ± 2.1 kcal/mol; reaction energy 32.5 ± 0.7 kcal/mol

---

O=CCS.O=[O+][O-]
  O=CC[S+]=O.[O-]O   barrier 10.7 ± 0.5 kcal/mol; reaction energy -47.9 ± 2.1 kcal/mol
  O=CC=[SH+].[O-]OO   barrier 19.7 ± 2.1 kcal/mol; reaction energy -2.0 ± 2.1 kcal/mol

---

O=CCS.Oc1ccccc1
  O=C1C=CC=C[C@H]1[C@@H](O)CS   barrier 23.4 ± 0.8 kcal/mol; reaction energy -0.2 ± 0.8 kcal/mol
  O[C@@]12C=C[C@@H](C=C1)[C@H](CS)O2   barrier 34.7 ± 0.8 kcal/mol; reaction energy 17.5 ± 0.8 kcal/mol
  OC1=C[C@H]2C=C[C@@H]1[C@@H](CS)O2   barrier 38.2 ± 0.8 kcal/mol; reaction energy 20.8 ± 0.8 kcal/mol
  OC1=C[C@H]2C=C[C@@H]1O[C@H]2CS   barrier 42.5 ± 0.8 kcal/mol; reaction energy 21.1 ± 0.8 kcal/mol
  OC1=CC=CCC1O/C=C/S   barrier 53.9 ± 0.8 kcal/mol; reaction energy 26.4 ± 0.8 kcal/mol
  OC1=CC(O/C=C/S)CC=C1   barrier 54.0 ± 0.8 kcal/mol; reaction energy 26.7 ± 0.8 kcal/mol
  O=C1C=CC=CC1OCCS   barrier 59.4 ± 0.8 kcal/mol; reaction energy 17.1 ± 0.8 kcal/mol

---

C[C@]1(N)CC=N[C@]1(C)Br
  Br.CC1=NC=CC1(C)N   barrier 35.5 ± 0.7 kcal/mol; reaction energy 17.5 ± 0.7 kcal/mol
  Br.C=C1N=CCC1(C)N   barrier 40.3 ± 0.7 kcal/mol; reaction energy 18.7 ± 0.7 kcal/mol
  C[C@]1([NH3+])C=C[N-][C@]1(C)Br   barrier 56.5 ± 0.7 kcal/mol; reaction energy 40.4 ± 0.7 kcal/mol
  CC(=N)CC/N=C(/C)Br   barrier 68.5 ± 2.1 kcal/mol; reaction energy 6.7 ± 0.6 kcal/mol
  C.CC1(N)C=CN=C1Br   barrier 78.4 ± 0.6 kcal/mol; reaction energy 20.8 ± 0.6 kcal/mol
  [C-]#[N+]C(C)(Br)C(C)(C)N   barrier 82.9 ± 0.6 kcal/mol; reaction energy 18.7 ± 0.6 kcal/mol
  CC(=N)C/C=N\C(C)Br   barrier 95.0 ± 0.6 kcal/mol; reaction energy 14.6 ± 0.6 kcal/mol
  C/C=N\C(C)(Br)C(C)=N   barrier 96.5 ± 0.6 kcal/mol; reaction energy 14.4 ± 0.6 kcal/mol